Calculated barriers (gas phase, electronic energies; relative to separate molecules)

**CNOC=C=O.NC1C=C(Cl)C1**
* CNO[C@H]1C(=O)C=C(Cl)C[C@@H]1N, barrier 33 ± 1 kcal/mol
* CNOC#CO[C@@H]1[C@@H](Cl)C[C@H]1N, barrier 50 ± 1 kcal/mol


**COC=C=CPC**
* CO/C=C/C=P/C, barrier 45 ± 1 kcal/mol
* C#CCOC.C=P, barrier 49 ± 1 kcal/mol
* C#CCPC.C=O, barrier 53 ± 1 kcal/mol
* COCC1=CP1C, barrier 54 ± 2 kcal/mol
* C#C/C=P\C.CO, barrier 66 ± 1 kcal/mol
* CO/C=C(\C)C=P, barrier 79 ± 1 kcal/mol


**O=COC(=O)F**
* O=C=O.O=CF, barrier 32 ± 1 kcal/mol
* F.O=C=O.[C-]#[O+], barrier 33 ± 1 kcal/mol


**CCC1=NC(C)=NCC1**
* CCC1CC=NC(C)=N1, barrier 44 ± 1 kcal/mol
* CCC1=CCNC(C)=N1, barrier 52 ± 1 kcal/mol
* CC[C@]12C[C@H]1NC(C)=N2, barrier 66 ± 1 kcal/mol
* CC[C@H]1N=C(C)N2C[C@@H]12, barrier 68 ± 1 kcal/mol
* C/C=C1/CCN=C(C)N1, barrier 70 ± 1 kcal/mol


**CC(N)(O)N=O.NC1=CCCP1**
* C[C@](N)(N=O)O[C@@H]1CCP[C@H]1N, barrier 54 ± 1 kcal/mol


**CC1(CN)C=CC1**
* C=C/C=C(/C)CN, barrier 36 ± 1 kcal/mol
* C[C@]12CC[C@H]1[C@@H]2N, barrier 68 ± 1 kcal/mol
* CC1(N)CC=CC1, barrier 99 ± 1 kcal/mol


**BC1ON=CC(=O)O1**
* BOC1N=CC(=O)O1, barrier 38 ± 2 kcal/mol
* BC=O.O=C=CN=O, barrier 55 ± 1 kcal/mol
* BC=O.N#CC(=O)O, barrier 73 ± 1 kcal/mol
* B1OC2=CNOC1O2, barrier 76 ± 1 kcal/mol


**C[C@@H]1[C@@](C)(Br)[C@@]1(C)N**
* C/C=C(\C)C(C)=[NH2+].[Br-], barrier 22 ± 1 kcal/mol
* C=C1[C@H](C)[C@@]1(C)Br.N, barrier 71 ± 1 kcal/mol


**C=NC1(C(=O)C(=S)Br)CC1**
* O=C=C(Br)SCN=C1CC1, barrier 43 ± 1 kcal/mol
* O=C(C(=S)Br)C1=NCCC1, barrier 47 ± 2 kcal/mol
* C=C/C(=N\C)C(=O)C(=S)Br, barrier 57 ± 1 kcal/mol
* C=NC1(C(=S)C(=O)Br)CC1, barrier 61 ± 1 kcal/mol
* BrC1=C2OCN(S1)C21CC1, barrier 73 ± 1 kcal/mol


**C=N/C(OC=O)=C(/C)OC**
* COC(C)=C=NCOC=O, barrier 45 ± 1 kcal/mol
* COC1(C)O/C1=N\CC=O, barrier 51 ± 2 kcal/mol
* CC/N=C(/OC=O)C(C)=O, barrier 54 ± 1 kcal/mol
* C=NC(=O)C(C)(C=O)OC, barrier 54 ± 1 kcal/mol
* C=NC(C)(OC=O)C(C)=O, barrier 59 ± 2 kcal/mol
* C=N/C(O)=C(/C)OC.[C-]#[O+], barrier 64 ± 1 kcal/mol
* C=NC(=O)C(=C)OC.C=O, barrier 70 ± 1 kcal/mol


**COC1(F)CC1=O**
* C=C(F)OC.[C-]#[O+], barrier 37 ± 2 kcal/mol
* COC1=CC1=O.F, barrier 56 ± 1 kcal/mol
* CF.O=C1CC1=O, barrier 82 ± 1 kcal/mol


**CCC(=C=C=N)CS**
* CCC1(C=C=N)CS1, barrier 26 ± 2 kcal/mol
* C=S.CCC#CC=N, barrier 42 ± 1 kcal/mol
* C=C.N=CC#CCS, barrier 56 ± 1 kcal/mol
* CCC1=CC(=N)SC1, barrier 61 ± 1 kcal/mol
* CC/C(C#CN)=C\S, barrier 63 ± 1 kcal/mol
* CC/C(=C/C#N)CS, barrier 71 ± 1 kcal/mol